Ring closure (ring of 4): 6 computed examples (electronic energies, gas phase; closed-shell steps only; machine-learned potential)

barrier, reaction energy in kJ/mol
CNC#CC#CN | CNC1=C=C=C1N | 303 ± 2 | 195 ± 2
C=C/N=C(\C)NCS | CC1(NCS)CC=N1 | 177 ± 2 | 69 ± 2
O=NC(=S)CO | OCC1=NOS1 | 115 ± 9 | -12 ± 9
CC(C)=C(C=O)CCl | CC1(C)OC=C1CCl | 204 ± 2 | 88 ± 2
C=C(CC)C(C)=C=S | CCC1=C(C)C(=S)C1 | 122 ± 2 | -11 ± 2
O=NC1C[SiH2]BC1=S | O=[N+]1[BH-]2[SiH2]CC1C2=S | 7 ± 2 | -56 ± 2